Addition, calculated (gas phase, electronic energies; relative to separate molecules; ±0.03 eV)

(barrier, reaction energy; eV)
- CC1CP1O.OCSC#CF → CC1CP1O/C(F)=C/SCO: 1.43, -2.12
- N=C=NCC1CC1.c1c[nH]cn1 → N=C(/N=C/C1CC1)C1NC=CN1: 2.26, +0.31
- C#N.N=C=NCCF → N#CN(C=N)CCF: 1.31, -0.69
- CC(=O)O.N=C=NCCCl → CC(O)OC(=N)/N=C\CCl: 2.31, +0.16
- CCC1=CC(=O)NC1=O.NO → CCC1=CC(=O)NC1(O)NO: 1.53, -0.08
- C=CC#CC#N.CSNC(O)O → CSNC(O)OCCC#CC#N: 2.21, -0.64